Calculated relative energies of isomers, eV (gas phase, electronic energies; best shapes found; from a machine-learned potential, ±0.03 eV)

isomer,energy
CC/C=C1/NC(=O)NC1=O,0.00
C=CCC1NC(=O)NC1=O,0.19
O=C1NC(=O)C(C2CC2)N1,0.48
O=C1N=C(O)C(C2CC2)N1,1.16
O=C1NC(O)=NC1C1CC1,1.16
NC(=O)C(N=C=O)C1CC1,1.19
O=C1N=C(O)NC1C1CC1,1.25
NC(C(=O)N=C=O)C1CC1,1.59
N=C(O)NC(=O)C=C1CC1,2.04
O=C1N[C@]2(O)[C@@H](C3CC3)N12,3.28

isomer,energy
NCNC(=O)CN[N+](=O)[O-],0.00
NCNC(=O)C/N=[N+](\[O-])O,0.29
NCNOC(=O)CNN=O,0.71

isomer,energy
CC(=O)CNC(=O)CCl,0.00
O=CCCNC(=O)CCl,0.24
O=C(CCl)N/C=C/CO,0.71
O=C(CCl)NCC1CO1,1.25
O/C(CCl)=N/CC1CO1,1.93

isomer,energy
CCC1=C(C)CNN=C1,0.00
CC[C@H]1C=NN=C[C@@H]1C,0.20
CC[C@H]1C=NN=C[C@H]1C,0.22
CCC1=CN=NCC1C,0.39
CC[C@H]1C=NN2C[C@@]12C,0.70
CC[C@]12CN1N=C[C@@H]2C,0.71
C=N/N=C\C(=C/C)CC,0.95